Calculated reactions and barriers (gas phase, electronic energies; reactants and products apart; closed-shell steps only; machine-learned potential)

CC/C([NH2:1])=[C:2](\F)SC>>CCC(=[NH:1])[CH:2](F)SC
broken N1–H3; formed C2–H3
reaction energy -1.5 ± 0.6 kcal/mol; barrier 79.2 ± 0.6 kcal/mol

CS/C(F)=C(/[CH2:1]C)[NH2:2]>>CS[C-](F)/C(=[CH:1]/C)[NH3+:2]
broken C1–H3; formed N2–H3
reaction energy +59.4 ± 0.6 kcal/mol; barrier 79.8 ± 0.6 kcal/mol


C1P2OC2[C:2]1=[S:1].N[CH2:3]C(CF)=[S:4]>>N/[CH:3]=C(/CF)[S:4][S:1][C@@H:2]1CP2O[C@H]21
broken C3–H5; formed S1–S4, C2–H5
reaction energy -31.7 ± 0.8 kcal/mol; barrier 12.7 ± 0.9 kcal/mol

NC[C:3](CF)=[S:4].O1C2C(=[S:1])[CH2:2]P12>>NC[C@:3](CF)([S:1]C1=[CH:2]P2O[C@@H]12)[SH:4]
broken C2–H5; formed S1–C3, H5–S4
reaction energy -4.1 ± 0.9 kcal/mol; barrier 21.9 ± 0.8 kcal/mol


NC/C(C=[NH:1])=[CH:2]/Br>>NCC1=C[NH:1][CH:2]1Br
formed N1–C2
reaction energy +18.7 ± 0.5 kcal/mol; barrier 64.3 ± 0.5 kcal/mol

Br/C=[C:2](\C=[NH:1])[CH2:3][NH2:4]>>BrC=[C:2]=C[NH2:1].[CH2:3]=[NH:4]
broken C2–C3, N4–H5; formed N1–H5
reaction energy +41.3 ± 0.5 kcal/mol; barrier 66.5 ± 0.5 kcal/mol

Br/C=C(/C[NH2:3])[CH:2]=[NH:1]>>Br/C=C1/C[NH:3][CH:2]1[NH2:1]
broken N3–H4; formed N1–H4, C2–N3
reaction energy +14.1 ± 0.5 kcal/mol; barrier 70.6 ± 0.5 kcal/mol

Br/C=C(/C[NH2:3])[CH:2]=[NH:1]>>BrC=C1C[NH:3][NH:1][CH2:2]1
broken N3–H4; formed N1–N3, C2–H4
reaction energy +19.3 ± 0.5 kcal/mol; barrier 87.0 ± 0.5 kcal/mol

NC/[C:3](=C/Br)[CH:2]=[NH:1]>>NC/[CH:3]=C/Br.[N:1]#[CH:2]
broken N1–H4, C2–C3; formed C3–H4
reaction energy +13.6 ± 0.5 kcal/mol; barrier 106.8 ± 0.5 kcal/mol


NN1C[CH:1]=[C:2]1F.ONC1C[CH2:3][O:4]1>>NN1C[C@@H:1]2[C@@:2]1(F)[O:4][C@H](NO)C[CH2:3]2
broken C3–O4; formed C1–C3, C2–O4
reaction energy -65.9 ± 0.8 kcal/mol; barrier 53.2 ± 0.8 kcal/mol


C[C@@:1]1([Cl:2])C=CO[C@H:3]1N>>C[c:1]1cco[c:3]1N.[ClH:2]
broken C1–Cl2, C3–H4; formed Cl2–H4
reaction energy +3.7 ± 0.6 kcal/mol; barrier 30.0 ± 0.6 kcal/mol

C[C@@:1]1([Cl:2])C=C[O:3][C@H:4]1N>>C/[C:1](=C/C=[O:3])[CH:4](N)[Cl:2]
broken C1–Cl2, O3–C4; formed Cl2–C4
reaction energy +3.2 ± 0.6 kcal/mol; barrier 31.3 ± 0.6 kcal/mol

C[C@@]1(Cl)[CH:1]=C[O:2][C@H:3]1[NH2:4]>>CC(Cl)([CH2:1]C=[O:2])[CH:3]=[NH:4]
broken O2–C3, N4–H5; formed C1–H5
reaction energy +3.3 ± 0.6 kcal/mol; barrier 41.7 ± 0.6 kcal/mol

C[C@@]1(Cl)C=C[O:1][C@H:2]1[NH2:3]>>CC(Cl)(/C=C\[OH:1])[CH:2]=[NH:3]
broken O1–C2, N3–H4; formed O1–H4
reaction energy +11.3 ± 0.6 kcal/mol; barrier 54.4 ± 0.6 kcal/mol


C1O[C@@H:3]2[CH2:4][C@@:2]1([Cl:1])[CH2:5]2>>C1O[CH:3]=[CH:4][C:2]1=[CH2:5].[ClH:1]
broken Cl1–C2, C3–C5, C4–H6; formed Cl1–H6
reaction energy +0.4 ± 0.5 kcal/mol; barrier 54.8 ± 0.5 kcal/mol

Cl[C@:1]12CO[C@H:2]([CH2:3]1)[CH2:4]2>>Cl[C:1](CO[CH:2]=[CH2:3])=[CH2:4]
broken C1–C3, C2–C4
reaction energy +4.7 ± 0.5 kcal/mol; barrier 55.8 ± 2.1 kcal/mol

Cl[C@@]12CO[C@@H:1](C1)[CH2:2]2>>ClC1([CH3:2])CO[C:1]C1
broken C1–C2, C1–H3; formed C2–H3
reaction energy +24.9 ± 0.5 kcal/mol; barrier 66.2 ± 0.5 kcal/mol

Cl[C@]12C[O:1][C@H:2](C1)[CH2:3]2>>ClC1(C[OH:1])C[CH:2]=[CH:3]1
broken O1–C2, C3–H4; formed O1–H4
reaction energy +3.2 ± 0.5 kcal/mol; barrier 76.8 ± 0.5 kcal/mol

Cl[C@]12C[C@H:2](O[CH2:1]1)[CH2:3]2>>ClC1([CH3:3])C[CH-:2][O+]=[CH:1]1
broken C1–H4, C2–C3; formed C3–H4
reaction energy +28.3 ± 0.5 kcal/mol; barrier 81.4 ± 2.1 kcal/mol


C[CH:1]=[C:2]=C1CN1.N=[C:3]=C(Br)[N:4]=O>>C[CH:1]1/[C:2](=C2/CN2)[C:3](=N)C(Br)=[N+:4]1[O-]
formed C1–N4, C2–C3
reaction energy -78.7 ± 0.8 kcal/mol; barrier 16.2 ± 0.8 kcal/mol

BrC(=C=[NH:3])N=[O:4].CC=[C:1]=[C:2]1CN1>>C/C=[CH:1]/[C:2]1([O:4]/N=C(/Br)C#[N:3])CN1
broken N3–H5; formed C1–H5, C2–O4
reaction energy -72.8 ± 0.9 kcal/mol; barrier 16.6 ± 0.9 kcal/mol

C[CH:1]=C=C1CN1.N=[C:2]=C(Br)N=[O:3]>>C[C:1](=C=C1CN1)[C:2](=N)/C(Br)=N\[OH:3]
broken C1–H4; formed C1–C2, H4–O3
reaction energy -48.9 ± 0.8 kcal/mol; barrier 21.1 ± 0.9 kcal/mol


C=C1CCN(C)C(=[C:1]=C)[CH2:2]1>>C=C1CCN(C)C([CH:1]=C)=[CH:2]1
broken C2–H3; formed C1–H3
reaction energy -18.2 ± 0.7 kcal/mol; barrier 63.4 ± 0.7 kcal/mol

C=C1C[C:2](=C=[CH2:1])[N:4](C)[CH2:3]C1>>C=C(C[C:2]#C[CH3:1])C/[CH:3]=[N:4]/C
broken C2–N4, C3–H5; formed C1–H5
reaction energy +9.2 ± 0.7 kcal/mol; barrier 68.3 ± 0.7 kcal/mol

C=[C:1]=[C:2]1C[C:3](=[CH2:4])CCN1C>>C=[C:1]1[C@@:2]23C[C@@:3]2(CCN3C)[CH2:4]1
formed C1–C4, C2–C3
reaction energy +18.4 ± 0.7 kcal/mol; barrier 74.0 ± 2.2 kcal/mol


Cl[C@H]1OC[C@H]1[C@H:1]1[CH2:2][NH:3]1>>Cl[C@H]1OC[C@H]1/[CH:1]=[N:3]/[CH3:2]
broken C1–C2, N3–H4; formed C2–H4
reaction energy -11.5 ± 0.6 kcal/mol; barrier 67.4 ± 0.6 kcal/mol


CCC(C(=N)[CH3:2])N(C)N=[CH2:1]>>CCC(C([NH-])=[CH2:2])/[N+](C)=N\[CH3:1]
broken C2–H3; formed C1–H3
reaction energy +52.7 ± 2.1 kcal/mol; barrier 54.2 ± 0.7 kcal/mol

CC[CH:3](C(C)=[NH:4])[N:2](C)N=[CH2:1]>>CC/[CH:3]=C(\C)[NH:4][CH2:1]/N=[N:2]\C
broken N2–C3; formed C1–N4
reaction energy +12.8 ± 0.7 kcal/mol; barrier 54.7 ± 0.7 kcal/mol

CC(=N)[CH:3]([N:2](C)N=[CH2:1])[CH2:4]C>>C/[N:2]=N\[CH3:1].CC(=N)/[CH:3]=[CH:4]\C
broken N2–C3, C4–H5; formed C1–H5
reaction energy +27.4 ± 0.7 kcal/mol; barrier 63.8 ± 0.8 kcal/mol

C=NN(C)C(CC)[C:1]([CH3:2])=[NH:3]>>C=NN(C)C(CC)[C:1]#[N:3].[CH4:2]
broken C1–C2, N3–H4; formed C2–H4
reaction energy +5.1 ± 0.7 kcal/mol; barrier 100.6 ± 0.7 kcal/mol


CCC(O)(P)/C(C=[CH2:1])=N/[CH3:2]>>CCC(O)(P)/C(=C/[CH3:1])N=[CH2:2]
broken C2–H3; formed C1–H3
reaction energy +2.9 ± 0.7 kcal/mol; barrier 38.1 ± 0.8 kcal/mol

C=C/C(=N\C)[C:1](CC)([OH:2])[PH2:3]>>C=C/C(=N\C)[C:1](CC)=[PH:3].[OH2:2]
broken C1–O2, P3–H4; formed O2–H4
reaction energy +12.3 ± 0.7 kcal/mol; barrier 42.5 ± 0.7 kcal/mol

CCC(O)(/C(=N/C)[CH:2]=[CH2:1])[PH2:3]>>CC[C@]1(O)/C(=N/C)[C@@H:2]([CH3:1])[PH:3]1
broken P3–H4; formed C1–H4, C2–P3
reaction energy -9.6 ± 0.7 kcal/mol; barrier 51.8 ± 2.1 kcal/mol

CCC(P)(/C(=N/C)[CH:2]=[CH2:1])[OH:3]>>CCC1(P)/C(=N/C)[CH2:2][CH2:1][O:3]1
broken O3–H4; formed C1–O3, C2–H4
reaction energy -9.6 ± 0.7 kcal/mol; barrier 67.6 ± 0.7 kcal/mol


CCN1CC2=NC[O:1][C:2]21[NH2:3]>>CCN1C/C(=N/C[OH:1])[C:2]1=[NH:3]
broken O1–C2, N3–H4; formed O1–H4
reaction energy -14.6 ± 0.8 kcal/mol; barrier 26.3 ± 0.7 kcal/mol

CC[N:1]1CC2=N[CH2:2]O[C:3]21N>>CC[NH:1]Cc1n[cH:2]o[c:3]1N
broken N1–C3, C2–H4; formed N1–H4
reaction energy -39.5 ± 0.7 kcal/mol; barrier 61.3 ± 0.7 kcal/mol

CCN1CC2=N[CH2:1]O[C:2]21[NH2:3]>>CCN1CC2=[C:2]1O[CH:1]=N2.[NH3:3]
broken C1–H4, C2–N3; formed N3–H4
reaction energy +23.2 ± 0.7 kcal/mol; barrier 70.1 ± 0.7 kcal/mol